Isomers by computed energy, kcal/mol (electronic energies, gas phase; best shapes found; machine-learned potential, ±0.6 kcal/mol)

isomer,energy
C=C1O[C@@H](Cl)S[C@H](C)[C@@H]1F,0
C[C@@]12C[C@@H](S[C@H](Cl)O1)[C@@H]2F,8
CC1=C[C@@H](S[C@@H](O)Cl)[C@@H]1F,15
C=C1C[C@@H](S[C@@H](O)Cl)[C@@H]1F,17
C[C@]1(O[C@H](S)Cl)C=C[C@@H]1F,26

isomer,energy
C=C1CCSC1=N,0
C=C(C#N)CCS,6
N=C=C1CCSC1,17
C=C(C=N)CC=S,27

isomer,energy
S/C=C/C1=C(Cl)C=CC1,0
S=C/C=C1/CCC=C1Cl,2
S/C=C\C1=C(Cl)C=CC1,2
SC=C=C1CCC=C1Cl,19
ClC1=C(C2=CS2)CCC1,33
C=C/C(Cl)=C1\C\C1=C\S,45

isomer,energy
C/N=C(C)/C=C/F,0
C=C(/C=C/F)CN,2
CC1(/C=C/F)CN1,12
CC(=C=CF)CN,16
C=[NH+][C-](C)/C=C/F,27